Computed reactions, easiest found (electronic energies, gas phase; reactants and products apart; closed-shell steps only; from a machine-learned potential)

product, reaction energy, barrier (kcal/mol)

C=NC.C=[N+]=[N-]
CN1CCN=N1	-29.5 ± 0.4	15.9 ± 0.4  ([3+2] cycloaddition)
CN1CN=NC1	-30.5 ± 0.4	18.8 ± 0.4  ([3+2] cycloaddition)
C=N[N-][N+](=C)C	6.4 ± 0.4	30.4 ± 0.4  (addition)
C#[N+][N-]CNC	5.8 ± 0.4	31.1 ± 0.5  (addition)
C=NN1CN1C	10.4 ± 0.4	31.2 ± 0.4  ([2+1] cycloaddition)
C=[N+](C)CN=[N-]	19.0 ± 2.0	33.8 ± 0.4  (addition)

C1=CCC=C1.CC#C/C=N\C
CC#C[C@@H]1[C@@H]2C=C[C@@H](C2)N1C	-14.1 ± 0.8	21.0 ± 0.8  ([4+2] cycloaddition)
C=C=C(/C=N\C)C1C=CCC1	-15.2 ± 0.8	37.3 ± 0.8  (addition)

OC/C=N/Cc1ccc(F)cc1
C=NCc1ccc(F)cc1.C=O	25.1 ± 0.8	104.9 ± 0.8  (loss of formaldehyde)